Isomers by computed energy, kcal/mol (gas phase, no zero-point energy; best shapes found; from a machine-learned potential)

COC(=S)C1=PCC1  0
COC(=S)C1=CCP1  4 ± 1
C=CC(=P)C(=S)OC  9 ± 1
CO[C@]1(S)C2=PC[C@H]21  73 ± 1

O=CC1=CC(=O)CN1  0
O=C1C=N/C(=C\O)C1  5 ± 1
O=CC1C=C([O-])C=[NH+]1  35 ± 1

CC1CN=CC(=S)C1=C=C=S  0
CC1C[N+]#CC([S-])=C1C=C=S  34 ± 2
CC1CN=C=C(S)C1=C=C=S  34 ± 1

C=C(CCBr)C(N)=O  0
C=C(CCBr)C(=N)O  12 ± 1
CC1(CCBr)NC1=O  32 ± 1
NC1=C(CCBr)CO1  39 ± 1